Easiest reactions found, calculated (gas phase, electronic energies; reactants and products apart; from a machine-learned potential)

From COC(=C=O)/C(S)=C/O

| product | barrier (kcal/mol) | reaction energy (kcal/mol) |
|---|---|---|
| COC1=C(S)C(O)C1=O | 17.1 ± 0.6 | -12.4 ± 0.6 |
| COC1(C=O)S/C1=C\O | 28.1 ± 2.1 | -0.8 ± 0.7 |
| C=O.O=C=C=C(S)CO | 57.9 ± 0.6 | 16.0 ± 0.6 |
| COC(=C=O)C(=S)C=O.[H][H] | 62.8 ± 0.7 | 20.8 ± 0.6 |

---

From CC1=CCCCSC1C

| product | barrier (kcal/mol) | reaction energy (kcal/mol) |
|---|---|---|
| C/C=C(\C)CCCC=S | 47.9 ± 0.6 | 15.7 ± 0.6 |

---

From [BH3-]O[N+](=O)/C=C/C#CC

| product | barrier (kcal/mol) | reaction energy (kcal/mol) |
|---|---|---|
| BO/[N+]([O-])=C\CC#CC | 20.7 ± 0.6 | -33.5 ± 0.7 |

---

From C=CC=C.COC(=O)/C=C\B(O)O

| product | barrier (kcal/mol) | reaction energy (kcal/mol) |
|---|---|---|
| COC(=O)[C@@H]1CC=CC[C@@H]1B(O)O | 26.9 ± 0.9 | -34.5 ± 0.9 |

---

From C=CC=C.COC(=O)/C=C/C(C)=O

| product | barrier (kcal/mol) | reaction energy (kcal/mol) |
|---|---|---|
| C=C=CCC(CC(=O)OC)C(C)=O | 36.7 ± 0.5 | -11.6 ± 0.5 |
| COC(=O)[C@@H]1C[C@H]2C[C@H]2[C@H]1C(C)=O | 50.7 ± 0.6 | -34.6 ± 0.5 |
| C/C=C\C/C(=C\C(=O)OC)C(C)=O | 63.0 ± 0.5 | -23.7 ± 0.5 |

---

From C=C/C=C\OC.COC(=O)/C=C\C1CO1

| product | barrier (kcal/mol) | reaction energy (kcal/mol) |
|---|---|---|
| COC(=O)[C@@H]1CC=C[C@@H](OC)[C@@H]1[C@@H]1CO1 | 22.9 ± 0.6 | -40.3 ± 0.6 |

---

From C=C/C=C/OC.COC(=O)/C=C\C#N

| product | barrier (kcal/mol) | reaction energy (kcal/mol) |
|---|---|---|
| C=C[C@@H]1[C@@H](OC)OC(OC)=C[C@@H]1C#N | 28.5 ± 1.0 | -13.4 ± 1.0 |
| CO/C=C/[C@@H]1CN=C=C[C@H]1C(=O)OC | 46.4 ± 1.0 | 19.3 ± 1.0 |
| C=CCC(N=C=C=CC(=O)OC)OC | 50.6 ± 1.0 | 20.0 ± 1.0 |

---

From C=C/C=C\OC.C=CC(=O)OC

| product | barrier (kcal/mol) | reaction energy (kcal/mol) |
|---|---|---|
| COC(=O)[C@@H]1CC=C[C@H](OC)C1 | 20.8 ± 0.5 | -40.7 ± 0.5 |
| C/C=C/C(/C=C\C(=O)OC)OC | 73.2 ± 0.6 | -20.2 ± 0.5 |

---

From C=C/C=C/OC.COC(=O)/C=C/SC

| product | barrier (kcal/mol) | reaction energy (kcal/mol) |
|---|---|---|
| COC(=O)[C@@H]1[C@H](OC)C=CC[C@H]1SC | 20.8 ± 1.0 | -33.3 ± 1.0 |
| COC(=O)[C@@H]1[C@@H](OC)C=CC[C@H]1SC | 20.9 ± 1.0 | -35.9 ± 1.0 |
| COC=C=CCOC(/C=C/SC)OC | 80.6 ± 1.0 | 36.5 ± 1.0 |

---

From C=C/C=C/OC.COC(=O)/C=C\O

| product | barrier (kcal/mol) | reaction energy (kcal/mol) |
|---|---|---|
| C=CC[C@@H](OC)[C@@H](C=O)C(=O)OC | 37.6 ± 0.5 | -12.9 ± 0.5 |

---

From C=CC(=C)OC.CC#C/C=C/C(=O)OC

| product | barrier (kcal/mol) | reaction energy (kcal/mol) |
|---|---|---|
| C=C(OC)[C@@H]1C[C@H](C#CC)C=C(OC)O1 | 34.3 ± 0.7 | -4.9 ± 0.6 |

---

From C=CC(=C)OC.C=CC(=O)OC

| product | barrier (kcal/mol) | reaction energy (kcal/mol) |
|---|---|---|
| COC(=O)C1CCC=C(OC)C1 | 20.3 ± 0.5 | -43.7 ± 0.5 |